Computed reactions and their energies (gas phase, no zero-point energy; reactants and products apart; from a machine-learned potential)

Start: CP(C)C(O)/C=C\C(=O)CC#N
- CP(C)O/C(=C\C=C/O)CC#N: ΔE = -35 ± 4 kJ/mol  ([1,5] shift of a group)
- CP(C)C(=O)C/C=C(\O)CC#N: ΔE = -41 ± 4 kJ/mol
- CP(C)O/C(=C\C=C\O)CC#N: ΔE = -24 ± 4 kJ/mol  ([1,5] shift of a group)
- C=C=N[C@H](C=C=O)[C@@H](O)P(C)C: ΔE = 148 ± 4 kJ/mol  ([3,3] sigmatropic shift)
- CP(C)C(O)/C=C\C(O)=C/C#N: ΔE = 11 ± 4 kJ/mol  ([1,3] hydrogen shift)
- C=CC(=O)CC#N.CP(C)C=O: ΔE = 71 ± 4 kJ/mol

* * *

Start: CC(O)=C1CC1.CCC(C)C=S
- CC[C@H](C)[C@H](S)C1(C(C)=O)CC1: ΔE = -175 ± 4 kJ/mol  (addition)
- CC[C@H](C)[C@H]([S-])C1(C(C)=[OH+])CC1: ΔE = 69 ± 9 kJ/mol  (addition)